Loss of ammonia, calculated barrier and reaction energy (electronic energies, gas phase; relative to the pair in contact; products in contact; closed-shell steps only)

barrier, reaction energy in kcal/mol
CSCF.[NH4+] | C=[S+]C.F.N | 14.4 ± 0.4 | +11.6 ± 0.4
FCc1ccc(F)cc1.[NH4+] | F.N.[CH2+]c1ccc(F)cc1 | 19.4 ± 0.7 | +18.6 ± 0.8
CC(=O)OC(=O)CB(O)O.[NH4+] | CC(=O)O.N.[O+]#CCB(O)O | 19.9 ± 0.8 | +16.8 ± 0.8
CC(=O)OC(=O)CCN.[NH4+] | C=[NH2+].CC1(O)CC(=O)O1.N | 72.6 ± 0.7 | +26.5 ± 0.7
NCCF.[Br-] | C=CF.N.[Br-] | 102.4 ± 0.4 | +13.6 ± 0.3